Calculated reactions, lowest barriers found (gas phase, electronic energies; reactants and products apart; closed-shell steps only)

reactant: NOCC1CN1CCO
product: C=CN1CC1CON.O
reaction energy: 11.1 ± 0.6 kcal/mol
barrier: 74.6 ± 0.6 kcal/mol

reactant: NOCC1CN1CCO
product: C=O.CN1CC1CON
reaction energy: 21.6 ± 0.6 kcal/mol
barrier: 103.8 ± 0.6 kcal/mol

---

reactant: C=C(C)C(C#CC)(CC)[SiH2]C
product: C=C.CC#CC([SiH2]C)=C(C)C
reaction energy: 19.6 ± 0.8 kcal/mol
barrier: 54.3 ± 0.8 kcal/mol

---

reactant: BOC=C
product: [BH2-]1CC=[O+]1
reaction energy: 23.9 ± 0.3 kcal/mol
barrier: 28.9 ± 0.3 kcal/mol

reactant: BOC=C
product: B1CCO1
reaction energy: -6.9 ± 0.3 kcal/mol
barrier: 54.2 ± 0.3 kcal/mol

reactant: BOC=C
product: B=[O+][CH-]C
reaction energy: 65.0 ± 2.0 kcal/mol
barrier: 71.1 ± 0.3 kcal/mol

reactant: BOC=C
product: B=O.C=C
reaction energy: -5.2 ± 0.3 kcal/mol
barrier: 72.1 ± 0.3 kcal/mol

reactant: BOC=C
product: BO.C#C
reaction energy: 29.5 ± 0.3 kcal/mol
barrier: 86.0 ± 0.3 kcal/mol

---

reactant: C#C/C(Cl)=C/C.CC1=C(C)C1=S
product: CC1=C(C)C12C=C=C(Cl)C(C)S2
reaction energy: -10.1 ± 0.8 kcal/mol
barrier: 29.9 ± 0.8 kcal/mol

---

reactant: CS[C@@]12C=NP[C@@H]1C2
product: CSC1=CN=PCC1
reaction energy: -9.0 ± 0.6 kcal/mol
barrier: 45.4 ± 0.6 kcal/mol

reactant: CS[C@@]12C=NP[C@@H]1C2
product: CS[C@@]12C=[NH+][P-][C@@H]1C2
reaction energy: 12.9 ± 0.6 kcal/mol
barrier: 51.0 ± 0.6 kcal/mol

reactant: CS[C@@]12C=NP[C@@H]1C2
product: CSC1=CNP=CC1
reaction energy: -12.3 ± 0.6 kcal/mol
barrier: 52.8 ± 0.6 kcal/mol

reactant: CS[C@@]12C=NP[C@@H]1C2
product: CS[C@@]12CN=P[C@@H]1C2
reaction energy: 1.9 ± 0.6 kcal/mol
barrier: 72.5 ± 0.6 kcal/mol

reactant: CS[C@@]12C=NP[C@@H]1C2
product: C1=C2CC2P=N1.CS
reaction energy: 50.5 ± 0.6 kcal/mol
barrier: 74.4 ± 0.7 kcal/mol

reactant: CS[C@@]12C=NP[C@@H]1C2
product: CSC1(C)C=NP=C1
reaction energy: -7.7 ± 0.6 kcal/mol
barrier: 75.5 ± 0.6 kcal/mol

---

reactant: O=C1C[C@@H]2OO[C@H]12
product: O=CCC(=O)C=O
reaction energy: -87.2 ± 0.3 kcal/mol
barrier: 20.2 ± 2.0 kcal/mol

reactant: O=C1C[C@@H]2OO[C@H]12
product: O=C1C=CC1OO
reaction energy: -10.3 ± 0.3 kcal/mol
barrier: 53.2 ± 0.3 kcal/mol

reactant: O=C1C[C@@H]2OO[C@H]12
product: O=C1CC(O)C1=O
reaction energy: -76.5 ± 0.3 kcal/mol
barrier: 105.5 ± 0.3 kcal/mol

---

reactant: CSC#CBr.Cn1cnc(C#N)n1
product: CSC1=C(Br)C2N=C(C#N)N1N2C
reaction energy: 11.1 ± 0.9 kcal/mol
barrier: 33.2 ± 0.9 kcal/mol

reactant: CSC#CBr.Cn1cnc(C#N)n1
product: CSC1=C(Br)N2C(=C=N1)N=CN2C
reaction energy: 24.3 ± 0.9 kcal/mol
barrier: 55.6 ± 2.2 kcal/mol

---

reactant: C#C[C@@H](CC)[C@@H](Br)N1[BH2-][NH2+]1
product: C#CC(CC)/C(Br)=N\[BH2-][NH3+]
reaction energy: -32.5 ± 0.7 kcal/mol
barrier: 62.6 ± 2.1 kcal/mol

---

reactant: CC1(S)CCOC1=N
product: C[C@@]12CCO[C@]1(N)S2
reaction energy: 8.1 ± 0.6 kcal/mol
barrier: 46.2 ± 0.6 kcal/mol

reactant: CC1(S)CCOC1=N
product: CC1(CCO)SC1=N
reaction energy: 21.7 ± 0.6 kcal/mol
barrier: 58.0 ± 0.6 kcal/mol

reactant: CC1(S)CCOC1=N
product: CCOC(=N)C(C)=S
reaction energy: 13.9 ± 0.6 kcal/mol
barrier: 82.6 ± 0.6 kcal/mol

reactant: CC1(S)CCOC1=N
product: C=CC(C)(S)C(=N)O
reaction energy: 11.7 ± 0.6 kcal/mol
barrier: 89.8 ± 0.6 kcal/mol

reactant: CC1(S)CCOC1=N
product: CC(S)(C=N)CC=O
reaction energy: 14.6 ± 0.6 kcal/mol
barrier: 91.5 ± 0.6 kcal/mol

reactant: CC1(S)CCOC1=N
product: N=C1OCCC1CS
reaction energy: 2.0 ± 0.6 kcal/mol
barrier: 97.5 ± 0.6 kcal/mol

reactant: CC1(S)CCOC1=N
product: CC(S)CCOC#N
reaction energy: 22.4 ± 0.6 kcal/mol
barrier: 102.3 ± 0.6 kcal/mol

---

reactant: CC(F)C(F)=S.Cn1onc(SN)c1=S
product: C[C@@H](F)[C@@](F)([S-])[NH2+]Sc1non(C)c1=S
reaction energy: 6.0 ± 1.1 kcal/mol
barrier: 11.8 ± 1.1 kcal/mol

reactant: CC(F)C(F)=S.Cn1onc(SN)c1=S
product: C/C(F)=C(/F)SSC1C(SN)=NON1C
reaction energy: 5.4 ± 1.1 kcal/mol
barrier: 44.6 ± 1.1 kcal/mol

reactant: CC(F)C(F)=S.Cn1onc(SN)c1=S
product: C[C@@H](F)[C@@H](F)SNSc1non(C)c1=S
reaction energy: -5.1 ± 1.1 kcal/mol
barrier: 54.5 ± 1.1 kcal/mol

---

reactant: C/C(Cl)=C\OS.COSC
product: CC(Cl)C=O.COS(C)=S
reaction energy: -31.7 ± 0.7 kcal/mol
barrier: 10.9 ± 0.7 kcal/mol

---

reactant: C#CC(C)O.O/C(F)=C/S
product: C=C([C@@H](S)C(=O)F)[C@@H](C)O
reaction energy: -60.6 ± 0.7 kcal/mol
barrier: 19.7 ± 0.7 kcal/mol

reactant: C#CC(C)O.O/C(F)=C/S
product: C=C([C@@H](C)O)[C@@](O)(F)C=S
reaction energy: -42.3 ± 0.7 kcal/mol
barrier: 21.3 ± 0.7 kcal/mol

reactant: C#CC(C)O.O/C(F)=C/S
product: C[C@@H](O)/C=C/[C@@](O)(F)C=S
reaction energy: -43.5 ± 0.7 kcal/mol
barrier: 25.3 ± 0.7 kcal/mol

reactant: C#CC(C)O.O/C(F)=C/S
product: C=C([C@@H](C)O)[C@](O)(F)C=S
reaction energy: -42.2 ± 0.7 kcal/mol
barrier: 27.0 ± 0.7 kcal/mol

reactant: C#CC(C)O.O/C(F)=C/S
product: C#CC(C)O.O=C(F)CS
reaction energy: -22.2 ± 0.7 kcal/mol
barrier: 29.5 ± 0.7 kcal/mol

reactant: C#CC(C)O.O/C(F)=C/S
product: CC(O)=C=CC(O)(F)CS
reaction energy: -36.9 ± 0.7 kcal/mol
barrier: 39.8 ± 0.7 kcal/mol

reactant: C#CC(C)O.O/C(F)=C/S
product: CC(O)/C=C/O/C(F)=C/S
reaction energy: -27.9 ± 0.7 kcal/mol
barrier: 51.1 ± 0.7 kcal/mol